Loss of methanethiol, calculated (gas phase, electronic energies; products apart; closed-shell steps only)

barrier, reaction energy in kJ/mol
- CSC(C)(N)CS → C/C(N)=C/S.CS: 195 ± 2, 70 ± 2
- CSC(C)(N)CS → CC(=N)CS.CS: 218 ± 2, 73 ± 2
- CS[C@H]1N[C@H](C)C1=O → CC1N=CC1=O.CS: 229 ± 9, 90 ± 2
- CSC(C)CC=O → C/C=C/C=O.CS: 248 ± 2, 79 ± 2
- CSC(C)CC=O → C/C=C\C=O.CS: 254 ± 2, 90 ± 2
- CC=C=C(SC)SCC → C=CC#CSCC.CS: 262 ± 9, 100 ± 3
- CSSC(C)C#N → CC(=S)C#N.CS: 271 ± 2, 121 ± 2
- CSC1(C)CCCC1 → C=C1CCCC1.CS: 278 ± 2, 100 ± 2
- CSC1(C)CCCC1 → CC1=CCCC1.CS: 297 ± 9, 85 ± 2
- CSCCCC=O → C=CCC=O.CS: 299 ± 2, 100 ± 2
- CSC(C)CC=O → C=CCC=O.CS: 312 ± 9, 106 ± 2
- CSC(CC=O)CCC#N → CS.N#CC/C=C/CC=O: 319 ± 3, 102 ± 3